Calculated reaction path (electronic energies, gas phase; machine-learned potential, ±2 kJ/mol)

CC(N)(CO)C(=N)C1CC1 → C/C(N)=C(\N)C1CC1.C=O (loss of formaldehyde)

24
reactant, positions in Å
C 0.27 -1.84 -1.52
C -0.03 -0.43 -1.04
N 0.59 0.61 -1.87
C -1.54 -0.17 -1.09
O -2.28 -1.09 -0.31
C 0.41 -0.20 0.41
N 0.74 -1.12 1.22
C 0.36 1.20 0.90
C -0.12 1.44 2.32
C 1.32 1.60 1.99
H -0.31 -2.59 -0.98
H -0.00 -1.92 -2.57
H 1.33 -2.07 -1.43
H 0.30 0.47 -2.84
H 1.59 0.52 -1.85
H -1.74 0.86 -0.79
H -1.88 -0.31 -2.11
H -2.05 -0.95 0.62
H 0.72 -2.03 0.77
H 0.12 1.95 0.16
H -0.71 2.32 2.50
H -0.39 0.55 2.87
H 1.99 0.83 2.33
H 1.73 2.60 1.95

24
transition state, 163 kJ/mol above the reactant
C 0.26 -1.74 -1.75
C 0.17 -0.37 -1.14
N 0.35 0.68 -2.08
C -1.73 -0.29 -0.65
O -2.06 -1.09 0.31
C 0.43 -0.17 0.23
N 0.23 -1.18 1.11
C 0.49 1.19 0.80
C -0.14 1.44 2.15
C 1.35 1.42 2.02
H -0.33 -2.47 -1.19
H -0.14 -1.71 -2.76
H 1.30 -2.08 -1.80
H 0.79 0.35 -2.93
H 0.87 1.46 -1.73
H -1.82 0.79 -0.50
H -1.99 -0.61 -1.67
H -0.99 -1.20 1.03
H 0.44 -2.07 0.68
H 0.42 2.01 0.10
H -0.62 2.39 2.29
H -0.60 0.59 2.63
H 1.85 0.54 2.40
H 1.89 2.35 2.07

24
product, 75 kJ/mol relative to the reactant
C 0.43 -1.76 -1.81
C 0.54 -0.42 -1.14
N 0.80 0.65 -2.04
C -2.36 -0.19 -0.60
O -2.71 -0.98 0.25
C 0.36 -0.21 0.18
N 0.21 -1.25 1.12
C 0.38 1.16 0.75
C -0.18 1.42 2.13
C 1.30 1.48 1.91
H -0.15 -2.46 -1.22
H -0.07 -1.64 -2.77
H 1.41 -2.19 -2.00
H 1.26 0.33 -2.88
H 1.34 1.39 -1.63
H -2.16 0.86 -0.37
H -2.27 -0.48 -1.66
H -0.74 -1.29 1.48
H 0.42 -2.16 0.73
H 0.22 1.96 0.04
H -0.72 2.35 2.27
H -0.56 0.58 2.69
H 1.88 0.66 2.29
H 1.78 2.45 1.91

Changing bonds at start, saddle and product (Å; atoms numbered as listed): C2-C4 1.54, 1.96, 2.96; O5-H18 0.96, 1.29, 2.34; N7-H18 2.86, 1.22, 1.02


CC1(C)C(=S)C1S → CC(C)=C(S)C=S

15
reactant, positions in Å
C 1.69 0.43 0.26
C 0.21 0.12 0.20
C -0.39 -0.40 1.48
C -0.63 0.96 -0.66
S -1.53 2.26 -0.86
C -0.30 -0.38 -1.18
S -1.62 -1.57 -1.35
H 2.06 0.80 -0.70
H 2.25 -0.47 0.52
H 1.88 1.19 1.01
H -1.44 -0.63 1.35
H -0.29 0.35 2.26
H 0.13 -1.30 1.79
H 0.46 -0.43 -1.95
H -2.52 -0.72 -1.86

15
transition state, 42 kJ/mol above the reactant
C 1.74 0.10 0.11
C 0.25 0.18 0.26
C -0.30 -0.10 1.62
C -0.62 0.77 -0.71
S -1.99 1.67 -0.53
C -0.39 -0.38 -1.51
S -1.69 -1.28 -2.19
H 2.08 0.36 -0.89
H 2.12 -0.88 0.39
H 2.18 0.83 0.80
H -1.36 -0.35 1.55
H -0.21 0.79 2.24
H 0.25 -0.91 2.10
H 0.60 -0.68 -1.82
H -2.61 -0.35 -1.84

15
product, -89 kJ/mol relative to the reactant
C 1.64 -0.38 0.22
C 0.21 0.04 0.37
C -0.15 0.51 1.75
C -0.72 0.04 -0.63
S -2.35 0.63 -0.31
C -0.40 -0.46 -1.95
S -1.40 -0.58 -3.23
H 1.97 -0.51 -0.80
H 1.80 -1.32 0.76
H 2.28 0.36 0.70
H -1.20 0.35 1.98
H 0.06 1.58 1.84
H 0.45 -0.00 2.49
H 0.62 -0.81 -2.08
H -2.79 0.31 -1.54

Changing bonds at start, saddle and product (Å; atoms numbered as listed): C2-C6 1.56, 1.96, 2.45; S7-H15 1.34, 1.35, 2.36; S5-H15 3.29, 2.49, 1.35


O/N=C/CCCl → C=C/C=N/O.Cl (loss of hydrogen chloride)

12
reactant, positions in Å
C 0.36 0.44 0.58
C -0.33 0.42 -0.74
N 1.63 0.38 0.62
O 2.09 0.41 1.94
C -1.23 -0.80 -0.92
Cl -2.57 -0.79 0.26
H -0.22 0.50 1.50
H -0.92 1.32 -0.87
H 0.44 0.39 -1.52
H 3.04 0.37 1.83
H -0.68 -1.72 -0.75
H -1.68 -0.81 -1.90

12
transition state, 255 kJ/mol above the reactant
C 0.67 0.07 0.51
C -0.15 -0.01 -0.70
N 1.79 0.68 0.45
O 2.42 0.66 1.69
C -1.18 -0.95 -0.82
Cl -3.05 0.55 -0.24
H 0.31 -0.37 1.44
H -1.24 0.61 -0.48
H 0.26 0.43 -1.60
H 3.23 1.15 1.52
H -1.47 -1.57 0.01
H -1.66 -1.13 -1.77

12
product, 53 kJ/mol relative to the reactant
C 0.77 -0.11 0.44
C 0.07 -0.35 -0.81
N 1.70 0.76 0.47
O 2.26 0.84 1.74
C -0.91 -1.25 -0.94
Cl -3.03 1.61 0.09
H 0.50 -0.68 1.33
H -2.12 0.80 -0.29
H 0.39 0.25 -1.66
H 2.93 1.51 1.64
H -1.22 -1.85 -0.09
H -1.41 -1.41 -1.88

Bond lengths, start to saddle to product (Å; atoms in order): C2-H8 1.09, 1.28, 2.52; C5-Cl6 1.79, 2.46, 3.70; Cl6-H8 2.90, 1.82, 1.28